Lowest calculated barriers found (gas phase, electronic energies)

Start: CC12CSCC(=NN1)C2

| product | reaction energy (kcal/mol) | barrier (kcal/mol) |
|---|---|---|
| C=C1CC(C)(C[S-])[NH+]=N1 | 24.8 ± 2.1 | 33.8 ± 2.1 |
| C[C@@]12CSC[C@]1(N=N)C2 | -2.0 ± 0.6 | 42.3 ± 0.6 |
| CSCC1=NN=C(C)C1 | -18.6 ± 0.6 | 89.1 ± 0.7 |